Computed barriers and reaction energies (gas phase, electronic energies; reactants and products apart; closed-shell steps only; machine-learned potential)

reactant: CC/C([CH3:1])=[N:2]\C
product: CCC(=[CH2:1])[NH:2]C
bonds: broken C1-H3; formed N2-H3
barrier: 63.6 ± 0.4 kcal/mol
reaction energy: 2.4 ± 0.4 kcal/mol

reactant: C/C(=N/[CH3:3])[CH2:2][CH3:1]
product: CC(N=[CH2:3])=[CH2:2].[CH4:1]
bonds: broken C1-C2, C3-H4; formed C1-H4
barrier: 82.8 ± 0.4 kcal/mol
reaction energy: 20.6 ± 0.4 kcal/mol

reactant: C/N=C\[CH2:1][c:2]1ccc(Cl)c[cH:3]1
product: C/N=C\[C@@H:1]1[C@H:2]2C=CC(Cl)=C[C@@H:3]12
bonds: broken C1-H4; formed C1-C3, C2-H4
barrier: 79.7 ± 2.2 kcal/mol
reaction energy: 33.1 ± 0.8 kcal/mol

reactant: C/N=C(/OC(F)(F)F)[CH2:1][CH:2]1C[O:3]1
product: C/N=C(OC(F)(F)F)\[CH:1]=[CH:2]\C[OH:3]
bonds: broken C1-H4, C2-O3; formed O3-H4
barrier: 57.8 ± 0.8 kcal/mol
reaction energy: -12.1 ± 0.8 kcal/mol

reactant: C/N=C(\C[CH:1]1[CH2:2][O:3]1)OC(F)(F)F
product: C/N=C(\C[CH2:1][CH:2]=[O:3])OC(F)(F)F
bonds: broken C1-O3, C2-H4; formed C1-H4
barrier: 60.6 ± 2.2 kcal/mol
reaction energy: -23.1 ± 0.8 kcal/mol

reactant: C/N=C(\C[CH:1]1[CH2:2][O:3]1)OC(F)(F)F
product: C/N=C(\C[C:1]([CH3:2])=[O:3])OC(F)(F)F
bonds: broken C1-H4, C2-O3; formed C2-H4
barrier: 61.5 ± 2.2 kcal/mol
reaction energy: -27.4 ± 0.8 kcal/mol

reactant: C/[N:2]=C(/OC(F)(F)F)[CH2:1][CH:3]1[CH2:4][O:5]1
product: C[N:2](C(OC(F)(F)F)=[CH2:1])[CH2:4][CH:3]=[O:5]
bonds: broken C1-C3, C4-O5; formed N2-C4
barrier: 66.0 ± 0.8 kcal/mol
reaction energy: -7.5 ± 0.8 kcal/mol

reactant: C/[CH:1]=N/C=[CH:2]\O.O=C(Br)[C:3]#[C:4]F
product: C[C@H:1]1N=C[C@H:2](O)[C:3](C(=O)Br)=[C:4]1F
bonds: formed C1-C4, C2-C3
barrier: 21.6 ± 0.9 kcal/mol
reaction energy: -72.9 ± 0.8 kcal/mol